Computed reactions, easiest found (gas phase, no zero-point energy; reactants and products apart)

From CC1NC1=C=C=O
  CC1C(=N)C1=C=O   barrier 29.4 ± 2.1 kcal/mol, ΔE -9.1 ± 0.5 kcal/mol
  CCN=C=C=C=O   barrier 44.7 ± 0.5 kcal/mol, ΔE -29.1 ± 0.5 kcal/mol
  CC(=N)C=C=C=O   barrier 58.5 ± 2.1 kcal/mol, ΔE -20.4 ± 0.5 kcal/mol
  CC1N=C1C=C=O   barrier 61.0 ± 0.5 kcal/mol, ΔE -16.1 ± 0.5 kcal/mol
  C/C=N/C=C=C=O   barrier 65.9 ± 0.5 kcal/mol, ΔE -18.1 ± 0.5 kcal/mol

---

From C=NCC(=S)OC
  C#N.C=C(S)OC   barrier 48.4 ± 0.5 kcal/mol, ΔE +15.1 ± 0.5 kcal/mol
  C=NCC(=O)SC   barrier 50.3 ± 0.5 kcal/mol, ΔE -13.7 ± 0.5 kcal/mol
  COC1C=NCS1   barrier 54.8 ± 0.5 kcal/mol, ΔE -8.1 ± 0.5 kcal/mol
  CN1COC(=S)C1   barrier 62.7 ± 0.5 kcal/mol, ΔE -12.8 ± 0.5 kcal/mol
  C=N/C=C(/S)OC   barrier 67.7 ± 0.5 kcal/mol, ΔE +12.0 ± 0.5 kcal/mol
  COC1=CNCS1   barrier 72.0 ± 0.6 kcal/mol, ΔE +0.5 ± 0.5 kcal/mol
  C=NCC=S.C=O   barrier 78.3 ± 0.5 kcal/mol, ΔE +27.3 ± 0.5 kcal/mol

---

From C=C(N)PC=O.SC1=CCNC1
  C=C(N)P[C@H](O)[C@H]1CNCC1=S   barrier 13.3 ± 0.8 kcal/mol, ΔE -23.4 ± 0.8 kcal/mol
  C=C(N)P[C@H](O)[C@H]1CNC=C1S   barrier 30.1 ± 0.8 kcal/mol, ΔE -22.9 ± 0.8 kcal/mol
  N=C(CC1(S)CCNC1)PC=O   barrier 38.4 ± 0.8 kcal/mol, ΔE -23.8 ± 0.8 kcal/mol
  C=C(N)P[C@H](O)[C@@]1(S)C=CNC1   barrier 39.3 ± 0.8 kcal/mol, ΔE -19.2 ± 0.9 kcal/mol
  NC(CSC1=CCNC1)PC=O   barrier 56.3 ± 0.8 kcal/mol, ΔE -19.5 ± 0.8 kcal/mol

---

From CO[C@]1(F)CCC[C@H]1P
  COC1=CCCC1P.F   barrier 50.4 ± 0.6 kcal/mol, ΔE +16.6 ± 0.7 kcal/mol
  CO.FC1=CCCC1P   barrier 76.2 ± 0.7 kcal/mol, ΔE +25.5 ± 0.6 kcal/mol

---

From CCC1CC2[BH2-][N+]2(C)C=N1
  C=C[BH2-]/[N+](C)=C\N=C\CC   barrier 36.0 ± 0.7 kcal/mol, ΔE +14.1 ± 0.7 kcal/mol
  CCC1C=C[BH2-][N+](C)=CN1   barrier 54.1 ± 0.7 kcal/mol, ΔE -7.7 ± 0.7 kcal/mol
  BN(C)[C@H]1C=N[C@H](CC)C1   barrier 63.9 ± 0.8 kcal/mol, ΔE -21.6 ± 0.7 kcal/mol

---

From C=C/N=C(\C)S.NC=C=NON1NO1
  CC(=[SH+])/N=C/C/C(=C\N)[N-]ON1NO1   barrier 14.6 ± 1.1 kcal/mol, ΔE -10.9 ± 2.3 kcal/mol

---

From CN1SC1(C)C.O=C1C=CSC1
  CN1[C@H]2C(=O)CS[C@H]2SC1(C)C   barrier 44.3 ± 2.2 kcal/mol, ΔE -35.9 ± 0.9 kcal/mol

---

From C[C@H](P)[C@@H]1O[C@H]1N
  C[C@H](P)[C@H](O)C=N   barrier 33.4 ± 0.5 kcal/mol, ΔE -10.9 ± 0.5 kcal/mol
  C[C@H](P)[C@H](N)C=O   barrier 40.6 ± 0.5 kcal/mol, ΔE -13.2 ± 0.5 kcal/mol
  C[C@@H]1P[C@@H](N)[C@H]1O   barrier 43.1 ± 0.5 kcal/mol, ΔE -10.6 ± 0.5 kcal/mol
  C[C@@H]1P[C@@H]1[C@H](N)O   barrier 53.1 ± 0.5 kcal/mol, ΔE -13.3 ± 0.5 kcal/mol
  C/C=C\C(N)OP   barrier 58.4 ± 0.5 kcal/mol, ΔE -11.9 ± 0.5 kcal/mol
  C[C@H](P)[C@@H](N)C=O   barrier 59.1 ± 0.5 kcal/mol, ΔE -12.9 ± 0.5 kcal/mol
  C/C(P)=C/C(N)O   barrier 60.8 ± 0.5 kcal/mol, ΔE -9.5 ± 0.5 kcal/mol